Calculated reactions and barriers (gas phase, electronic energies; products apart, ions in contact; closed-shell steps only)

C=[CH:4][CH:2](CC[O-:1])[Cl:3] → C=[C:4]=[CH:2]CC[OH:1].[Cl-:3] (loss of chloride): broken C2–Cl3, C4–H5; formed O1–H5; activation energy 0.38 ± 0.02 eV   ΔE = -1.00 ± 0.02 eV

C=C[CH:2](Cl)CC[O-:1] → [CH2-]/C=[C:2](/Cl)CC[OH:1] ([1,4] hydrogen shift): broken C2–H3; formed O1–H3; activation energy 0.50 ± 0.02 eV   ΔE = 0.10 ± 0.02 eV

C=C[CH:3]([CH2:2][CH2:1][O-])[Cl:4] → C=C[CH:3]=[CH2:2].O=[CH2:1].[Cl-:4] (fragmentation): broken C1–C2, C3–Cl4; activation energy 0.55 ± 0.02 eV   ΔE = -1.02 ± 0.02 eV

C=C[CH:2](CC[O-:1])[Cl:3] → C=C[CH:2]1CC[O:1]1.[Cl-:3] (loss of chloride): broken C2–Cl3; formed O1–C2; activation energy 0.55 ± 0.02 eV   ΔE = -0.97 ± 0.02 eV

ClC(C=[CH2:2])CC[O-:1] → ClC1[CH-][CH2:2][O:1]CC1 (ring closure (ring of 6)): formed O1–C2; activation energy 0.68 ± 0.02 eV   ΔE = 0.56 ± 0.02 eV

C=C[CH:3]([CH2:2]C[O-:1])[Cl:4] → C=C/[CH:3]=[CH:2]/C[OH:1].[Cl-:4] (loss of chloride): broken C2–H5, C3–Cl4; formed O1–H5; activation energy 1.37 ± 0.02 eV   ΔE = -1.38 ± 0.02 eV

CC(C)N1N=CC[C:2]1([CH2:1]C)[F:3] → CC(C)N1N=CC/[C:2]1=[CH:1]/C.[FH:3] (loss of hydrogen fluoride): broken C1–H4, C2–F3; formed F3–H4; activation energy 1.69 ± 0.03 eV   ΔE = 0.85 ± 0.03 eV

CC[C:1]1(F)N(C(C)C)N=C[CH2:2]1 → CC/[C:1](F)=[N+](\[N-]C=[CH2:2])C(C)C (ring opening): broken C1–C2; activation energy 2.56 ± 0.03 eV   ΔE = 2.16 ± 0.03 eV

CCC1(F)C[CH:1]=N[N:2]1[CH:3](C)[CH3:4] → CCC1(F)C[CH2:1]N=[N:2]1.C[CH:3]=[CH2:4] (loss of propene): broken N2–C3, C4–H5; formed C1–H5; activation energy 2.82 ± 0.03 eV   ΔE = 1.30 ± 0.03 eV

CN[NH:1][CH:2](C)[OH:3] → CN/[N:1]=[CH:2]\C.[OH2:3] (loss of water): broken N1–H4, C2–O3; formed O3–H4; activation energy 2.28 ± 0.02 eV   ΔE = 0.32 ± 0.02 eV

CN[NH:1][CH:2](C)[OH:3] → CN/[N:1]=[CH:2]/C.[OH2:3] (loss of water): broken N1–H4, C2–O3; formed O3–H4; activation energy 2.40 ± 0.02 eV   ΔE = 0.30 ± 0.02 eV

CN[NH:1][CH:2](C)[OH:3] → CN[NH2:1].C[CH:2]=[O:3] (loss of acetaldehyde): broken N1–C2, O3–H4; formed N1–H4; activation energy 3.27 ± 0.02 eV   ΔE = 0.70 ± 0.02 eV

CNN[CH:1]([CH3:2])[OH:3] → CNN[CH:1]=[O:3].[CH4:2] (loss of methane): broken C1–C2, O3–H4; formed C2–H4; activation energy 3.69 ± 0.02 eV   ΔE = -0.07 ± 0.02 eV

C[NH:1][NH:2][CH:3](C)[OH:4] → C[NH:1][CH:3](C)[NH:2][OH:4] (rearrangement): broken N1–N2, C3–O4; formed N1–C3, N2–O4; activation energy 3.69 ± 0.02 eV   ΔE = 0.73 ± 0.02 eV

CC[C:1]1=C[CH:2]1[F:3] → CC[C:1]1([F:3])C=[CH:2]1 ([1,3] shift of a group): broken C2–F3; formed C1–F3; activation energy 1.82 ± 0.02 eV   ΔE = 0.09 ± 0.02 eV

C[CH2:1]C1=C[CH:2]1[F:3] → C[CH:1]=C1C=[CH:2]1.[FH:3] (loss of hydrogen fluoride): broken C1–H4, C2–F3; formed F3–H4; activation energy 2.23 ± 0.02 eV   ΔE = 1.11 ± 0.02 eV

C=[C:1]([OH:2])[C:3](=C)C#[C:4]/N=C(\C)Cl → C=[C:1]=[O:2].C=[C:3]=C=[CH:4]/N=C(\C)Cl (loss of ketene): broken C1–C3, O2–H5; formed C4–H5; activation energy 2.62 ± 0.03 eV   ΔE = 1.23 ± 0.03 eV

C[C@@](Cl)(CNN)[C@H:1]([OH:2])[Br:3] → CC(Cl)(CNN)[CH:1]=[O:2].[BrH:3] (loss of hydrogen bromide): broken C1–Br3, O2–H4; formed Br3–H4; activation energy 1.45 ± 0.03 eV   ΔE = 0.57 ± 0.03 eV

NNC[C@@:2]([C@H](O)Br)([CH3:1])[Cl:3] → NNC[C:2](C(O)Br)=[CH2:1].[ClH:3] (loss of hydrogen chloride): broken C1–H4, C2–Cl3; formed Cl3–H4; activation energy 2.72 ± 0.03 eV   ΔE = 0.85 ± 0.03 eV

C[C@](Cl)([C@H](O)Br)[CH2:1][NH:2][NH2:3] → C[C@](Cl)([C@H](O)Br)[CH:1]=[NH:2].[NH3:3] (loss of ammonia): broken C1–H4, N2–N3; formed N3–H4; activation energy 2.87 ± 0.03 eV   ΔE = -0.54 ± 0.03 eV

C[C:1]1(C)[O:2][NH:3][S:4]1 → C[C:1](C)=[O:2].[NH:3]=[S:4] (retro-[2+2] cycloaddition): broken C1–S4, O2–N3; activation energy 1.17 ± 0.09 eV   ΔE = -0.79 ± 0.09 eV

C[C:1]1(C)[O:2][NH:3][S:4]1 → C[C:1](C)=[S:4].[O:2]=[NH:3] (retro-[2+2] cycloaddition): broken C1–O2, N3–S4; activation energy 2.05 ± 0.09 eV   ΔE = 0.47 ± 0.09 eV

CCON(C)[CH:1]1[CH2:2][O:3]1 → CCON(C)[CH2:1][CH:2]=[O:3] (rearrangement): broken C1–O3, C2–H4; formed C1–H4; activation energy 1.74 ± 0.02 eV   ΔE = -0.86 ± 0.02 eV

CC[O:1][N:2](C1CO1)[CH3:3] → C1OC1[N:2]=[CH2:3].CC[OH:1] (loss of ethanol): broken O1–N2, C3–H4; formed O1–H4; activation energy 2.63 ± 0.02 eV   ΔE = -0.73 ± 0.02 eV

CCON(C)[CH:1]1[CH2:2][O:3]1 → CCON(C)[C:1]([CH3:2])=[O:3] (rearrangement): broken C1–H4, C2–O3; formed C2–H4; activation energy 2.64 ± 0.09 eV   ΔE = -1.74 ± 0.02 eV

CN(C1CO1)[O:3][CH2:2][CH3:1] → CN(C1CO1)[OH:3].[CH2:1]=[CH2:2] (loss of ethylene): broken C1–H4, C2–O3; formed O3–H4; activation energy 2.97 ± 0.02 eV   ΔE = 0.83 ± 0.02 eV